Computed reactions, easiest found (gas phase, electronic energies; products in contact; closed-shell steps only; machine-learned potential)

reactant: CC[N+](C)(C)Cc1ccc(Cl)cc1
product: C=C1C=CC(Cl)=CC1.CC=[N+](C)C
barrier: 248 ± 4 kJ/mol
reaction energy: 145 ± 4 kJ/mol

reactant: CC[N+](C)(C)Cc1ccc(Cl)cc1
product: C=C1C=CC(Cl)=CC1.C=[N+](C)CC
barrier: 262 ± 4 kJ/mol
reaction energy: 173 ± 4 kJ/mol

reactant: CC[N+](C)(C)Cc1ccc(Cl)cc1
product: C=[N+](C)CC.Cc1ccc(Cl)cc1
barrier: 266 ± 4 kJ/mol
reaction energy: 88 ± 4 kJ/mol

reactant: CC[N+](C)(C)Cc1ccc(Cl)cc1
product: CC[N+]1(C)CC2=CCC(Cl)=CC2C1
barrier: 409 ± 4 kJ/mol
reaction energy: 71 ± 4 kJ/mol

reactant: CC[N+](C)(C)CO
product: C=O.CC[NH+](C)C
barrier: 236 ± 2 kJ/mol
reaction energy: 16 ± 2 kJ/mol

reactant: CC[N+](C)(C)CO
product: C=[N+](C)C.CCO
barrier: 268 ± 2 kJ/mol
reaction energy: 57 ± 2 kJ/mol

reactant: CC[N+](C)(C)CO
product: C=[N+](C)CC.CO
barrier: 293 ± 2 kJ/mol
reaction energy: 58 ± 2 kJ/mol

reactant: CC[N+](C)(C)CO
product: C=C.C[NH+](C)CO
barrier: 294 ± 2 kJ/mol
reaction energy: 82 ± 2 kJ/mol

reactant: CC[N+](C)(C)CBr
product: C=[N+](C)C.CCBr
barrier: 267 ± 2 kJ/mol
reaction energy: 32 ± 2 kJ/mol

reactant: CC[N+](C)(C)CBr
product: C=C.C[NH+](C)CBr
barrier: 277 ± 2 kJ/mol
reaction energy: 80 ± 2 kJ/mol

reactant: CC[N+](C)(C)CBr
product: C=[N+](C)CC.CBr
barrier: 298 ± 2 kJ/mol
reaction energy: 28 ± 2 kJ/mol

reactant: CC[N+](C)(C)CBr
product: CC.C[N+](C)=CBr
barrier: 327 ± 2 kJ/mol
reaction energy: 70 ± 2 kJ/mol

reactant: CC[N+](C)(C)CS
product: C=[SH+].CCN(C)C
barrier: 233 ± 2 kJ/mol
reaction energy: 225 ± 2 kJ/mol

reactant: CC[N+](C)(C)CS
product: C=[N+](C)C.CCS
barrier: 259 ± 2 kJ/mol
reaction energy: 54 ± 2 kJ/mol

reactant: CC[N+](C)(C)CS
product: C=[N+](C)CC.CS
barrier: 280 ± 2 kJ/mol
reaction energy: 46 ± 2 kJ/mol

reactant: CC[N+](C)(C)CS
product: C=C.C[NH+](C)CS
barrier: 298 ± 2 kJ/mol
reaction energy: 79 ± 2 kJ/mol

reactant: CC[N+](C)(C)CC(F)(F)F
product: C=C.C[NH+](C)CC(F)(F)F
barrier: 279 ± 3 kJ/mol
reaction energy: 71 ± 3 kJ/mol

reactant: CC[N+](C)(C)CC(F)(F)F
product: CC[F+]C(F)(F)CN(C)C
barrier: 282 ± 3 kJ/mol
reaction energy: 269 ± 3 kJ/mol

reactant: CC[N+](C)(C)CC(F)(F)F
product: C=[N+](C)CC(F)(F)F.CC
barrier: 316 ± 3 kJ/mol
reaction energy: 76 ± 3 kJ/mol

reactant: CC[N+](C)(C)CC(F)(F)F
product: CCN(C)C[C+](F)F.CF
barrier: 368 ± 3 kJ/mol
reaction energy: 293 ± 3 kJ/mol

reactant: CC[N+](C)(C)CC(F)(F)F
product: C.C/C=[N+](\C)CC(F)(F)F
barrier: 383 ± 3 kJ/mol
reaction energy: 27 ± 3 kJ/mol

reactant: CC[N+](C)(C)CC(F)(F)F
product: CC[N+](C)(C)C(F)(F)CF
barrier: 386 ± 3 kJ/mol
reaction energy: 56 ± 3 kJ/mol

reactant: CC[N+](C)(C)CCOC
product: C=C[N+](C)(C)CC.CO
barrier: 268 ± 3 kJ/mol
reaction energy: 56 ± 3 kJ/mol

reactant: CC[N+](C)(C)CCOC
product: CC[O+](C)CCN(C)C
barrier: 270 ± 3 kJ/mol
reaction energy: 144 ± 3 kJ/mol

reactant: C#CCC[N+](C)(C)CC
product: C#CC=C.CC[NH+](C)C
barrier: 305 ± 3 kJ/mol
reaction energy: 36 ± 3 kJ/mol

reactant: C#CCC[N+](C)(C)CC
product: C#CCC[NH+](C)C.C=C
barrier: 311 ± 3 kJ/mol
reaction energy: 81 ± 3 kJ/mol

reactant: C#CCC[N+](C)(C)CC
product: C#CCC=[N+](C)C.CC
barrier: 350 ± 3 kJ/mol
reaction energy: 61 ± 3 kJ/mol

reactant: C#CCC[N+](C)(C)CC
product: C=C1CC1[N+](C)(C)CC
barrier: 391 ± 3 kJ/mol
reaction energy: 13 ± 3 kJ/mol

reactant: C#CCC[N+](C)(C)CC
product: C.C#CC/C=[N+](/C)CC
barrier: 422 ± 4 kJ/mol
reaction energy: 40 ± 3 kJ/mol

reactant: C#CCC[N+](C)(C)CC
product: C.C#CCC/[N+](C)=C/C
barrier: 425 ± 3 kJ/mol
reaction energy: 41 ± 3 kJ/mol

reactant: CC[N+](C)(C)CCC(C)=O
product: CCN(C)CC/C(C)=[O+]\C
barrier: 306 ± 3 kJ/mol
reaction energy: 137 ± 3 kJ/mol

reactant: CC[N+](C)(C)CCC(C)=O
product: CC1=[O+]CC1.CCN(C)C
barrier: 330 ± 3 kJ/mol
reaction energy: 235 ± 3 kJ/mol

reactant: CC[N+](C)(C)CCC(C)=O
product: C.CC/[N+](C)=C/CC(C)=O
barrier: 338 ± 9 kJ/mol
reaction energy: 35 ± 3 kJ/mol

reactant: CC[N+](C)(C)CCC(C)=O
product: CC=[N+](C)C.CCC(C)=O
barrier: 356 ± 3 kJ/mol
reaction energy: 1 ± 3 kJ/mol

reactant: CC[N+](C)(C)CC(=O)OC
product: CCN(C)C/C(OC)=[O+]/C
barrier: 274 ± 3 kJ/mol
reaction energy: 138 ± 3 kJ/mol

reactant: CC[N+](C)(C)CC(=O)OC
product: CC[O+](C)C(=O)CN(C)C
barrier: 299 ± 3 kJ/mol
reaction energy: 197 ± 3 kJ/mol

reactant: CC[N+](C)(C)CC(=O)OC
product: CCN(C)CC(=O)[O+](C)C
barrier: 331 ± 3 kJ/mol
reaction energy: 216 ± 3 kJ/mol

reactant: CC[N+](C)(C)CC(=O)OC
product: C=[N+](C)CC(=O)OC.CC
barrier: 358 ± 9 kJ/mol
reaction energy: 81 ± 3 kJ/mol

reactant: CC[N+](C)(C)CC(=O)OC
product: C=O.CC[N+](C)(C)C[C]O
barrier: 467 ± 3 kJ/mol
reaction energy: 300 ± 3 kJ/mol

reactant: CC[N+](C)(C)CC(=O)OC
product: COC1C[N+](C)(C)CCO1
barrier: 475 ± 9 kJ/mol
reaction energy: 77 ± 3 kJ/mol

reactant: CC[N+](C)(C)COC(C)=O
product: C=C=O.CC[N+](C)(C)CO
barrier: 224 ± 3 kJ/mol
reaction energy: 125 ± 3 kJ/mol

reactant: CC[N+](C)(C)COC(C)=O
product: C=[N+](C)C.CCOC(C)=O
barrier: 283 ± 3 kJ/mol
reaction energy: 39 ± 3 kJ/mol

reactant: CC[N+](C)(C)COC(C)=O
product: CCN(C)CO/C(C)=[O+]\C
barrier: 313 ± 3 kJ/mol
reaction energy: 153 ± 3 kJ/mol

reactant: CC[N+](C)(C)COC(C)=O
product: C=[N+](C)CC.COC(C)=O
barrier: 317 ± 3 kJ/mol
reaction energy: 44 ± 3 kJ/mol

reactant: CC[N+](C)(C)COC(C)=O
product: C.CC/[N+](C)=C\OC(C)=O
barrier: 403 ± 3 kJ/mol
reaction energy: 17 ± 3 kJ/mol

reactant: CC[N+](C)(C)CC1CO1
product: CC[O+]1CC1CN(C)C
barrier: 270 ± 3 kJ/mol
reaction energy: 135 ± 3 kJ/mol

reactant: CC[N+](C)(C)CC1CO1
product: CC[N+](C)(C)CCC=O
barrier: 270 ± 9 kJ/mol
reaction energy: -86 ± 3 kJ/mol

reactant: CC[N+](C)(C)CC1CO1
product: CCN(C)CC1C[O+]1C
barrier: 297 ± 3 kJ/mol
reaction energy: 156 ± 3 kJ/mol

reactant: CC[N+](C)(C)CF
product: C=[N+](C)C.CCF
barrier: 267 ± 2 kJ/mol
reaction energy: 34 ± 2 kJ/mol

reactant: CC[N+](C)(C)CF
product: C=C.C[NH+](C)CF
barrier: 286 ± 2 kJ/mol
reaction energy: 82 ± 2 kJ/mol

reactant: CC[N+](C)(C)CF
product: C=[N+](C)CC.CF
barrier: 308 ± 2 kJ/mol
reaction energy: 39 ± 2 kJ/mol

reactant: CC[N+](C)(C)CF
product: C.C/C=[N+](\C)CF
barrier: 417 ± 2 kJ/mol
reaction energy: 46 ± 2 kJ/mol

reactant: CC[N+](C)(C)CF
product: C[N+]1(C)CCC1.F
barrier: 441 ± 2 kJ/mol
reaction energy: 9 ± 2 kJ/mol